Computed barriers for different R in [R]C=CO with dimethylborane (gas phase, no zero-point energy; reactants and products apart; lowest routes found; ±0.6 kcal/mol)

R = trifluoromethyl: CBC.O/C=C/C(F)(F)F → CB(C)O/C=C/C(F)(F)F.[H][H]

| R | barrier (kcal/mol) | reaction energy (kcal/mol) |
|---|---|---|
| chloro | 15.8 | -29.5 |
| methylthio | 16.6 | -28.7 |
| 2-thienyl | 16.6 | -29.6 |
| dimethylphosphino | 17.0 | -28.2 |
| trifluoromethyl | 17.1 | -26.5 |
| hydroxymethyl | 17.8 | -27.3 |